Isomers, calculated energies in kJ/mol (gas phase, no zero-point energy; best shapes found; ±3 kJ/mol)

C[C@H]1C=C(C=O)[C@](C)(Cl)C1 < C=C1C[C@H](C)C[C@@]1(Cl)C=O < C=C(C)C(Cl)(C=O)/C=C/C < C=C1C[C@H](CC)[C@@]1(Cl)C=O < C=C1COCC1(Cl)/C=C/C < C=C[C@H]1C(C)(C)[C@@]1(Cl)C=O < C=C1C[C@H](O)[C@@]1(Cl)/C=C/C < C=C[C@H]1[C@H](O)[C@]1(Cl)C(=C)C
0, 26, 105, 113, 114, 135, 145, 179

ClC#CC1=CSCCO1 < C=CSCC(=O)C#CCl < ClC1=C=C=CSCCO1 < C=COC(C#CCl)C=S
0, 28, 62, 113

CN[C@H]1C=N[C@@H](O)C1 < CNC(C)/C=N\C=O < CNC(C=N)CC=O < C/N=C/C=N\C(C)O
0, 21, 42, 49

C=C(C=N)B(C)O < C=C(C=O)B(C)N < C=C1B(C)OC1N < C=BOC(N)C=C
0, 9, 82, 230